Lowest calculated barriers found (gas phase, electronic energies; reactants and products apart; closed-shell steps only)

C/N=C(/C)N=N.NC1C=C1Br

| product | barrier (kcal/mol) | reaction energy (kcal/mol) |
|---|---|---|
| C=N[C@](C)(N=N)[C@]1(Br)C[C@H]1N | 21 ± 1 | -44 ± 1 |

* * *

O=NS/N=C1\CO1

| product | barrier (kcal/mol) | reaction energy (kcal/mol) |
|---|---|---|
| O=NC1(N=S)CO1 | 31 ± 2 | +21 ± 2 |

* * *

OCCC1=CCC1.c1ccncc1

| product | barrier (kcal/mol) | reaction energy (kcal/mol) |
|---|---|---|
| OCC[C@]12CC[C@H]1[C@H]1C=C[C@@H]2C=N1 | 30 ± 1 | -8 ± 1 |
| OCC[C@]12CC[C@H]1[C@@H]1C=C[C@H]2N=C1 | 31 ± 1 | -8 ± 1 |

* * *

C/C(Cl)=C(/Br)N1OS1.NC1BN1

| product | barrier (kcal/mol) | reaction energy (kcal/mol) |
|---|---|---|
| C/C(Cl)=C(/Br)[N-]SOBNC=[NH2+] | 14 ± 1 | -88 ± 2 |

* * *

FC(F)c1cccnc1

| product | barrier (kcal/mol) | reaction energy (kcal/mol) |
|---|---|---|
| FC(F)=C1C=CCN=C1 | 94 ± 1 | +30 ± 1 |
| F/C=C1/C=CC(F)N=C1 | 96 ± 1 | +31 ± 1 |

* * *

C1=C(C2CCC2)CC1.F

| product | barrier (kcal/mol) | reaction energy (kcal/mol) |
|---|---|---|
| FC1(C2CCC2)CCC1 | 41 ± 1 | -20 ± 1 |
| F[C@H]1CC[C@@H]1C1CCC1 | 48 ± 1 | -17 ± 1 |
| CCC(CF)C1=CCC1 | 79 ± 1 | -16 ± 1 |

* * *

FB(F)F.FC1=CCC1

| product | barrier (kcal/mol) | reaction energy (kcal/mol) |
|---|---|---|
| FB(F)C1CCC1(F)F | 28 ± 1 | +5 ± 1 |
| FB(F)[C@]1(F)CC[C@@H]1F | 42 ± 1 | +16 ± 1 |

* * *

C/C=C/C(N)(F)O/C(C)=C/[SiH3]

| product | barrier (kcal/mol) | reaction energy (kcal/mol) |
|---|---|---|
| C/C=C/C(=N)O/C(C)=C/[SiH3].F | 32 ± 1 | +8 ± 1 |
| C/C=C/C(=N)F.CC(=O)C[SiH3] | 34 ± 1 | 0 ± 1 |
| CC(=O)[C@H]([SiH3])[C@H](C)/C=C(\N)F | 34 ± 1 | -10 ± 1 |
| C/C(O)=C\[SiH3].C/C=C/C(=N)F | 45 ± 1 | +9 ± 1 |
| C=C1O[C@](N)(F)C[C@@H](C)[C@H]1[SiH3] | 55 ± 1 | -20 ± 1 |